Computed activation energies (gas phase, electronic energies; closed-shell steps only; from a machine-learned potential, ±0.8 kcal/mol)

From CC(C)(C)/C=C/OCS(C)(=O)=O
- C=S(=O)(O)CO/C=C/C(C)(C)C: barrier 63.9 kcal/mol
- CC(C)(C)CC1CS(=O)(=O)CO1: barrier 70.8 kcal/mol
- C=CC(C)(C)C.CS(=O)(=O)C=O: barrier 102.0 kcal/mol

---

From C#COC(/C=C\Cl)=C(\F)CC
- CCC(F)=C=CC(Cl)C=C=O: barrier 31.3 kcal/mol